Calculated reactions, lowest barriers found (electronic energies, gas phase; products apart; ±2 kJ/mol)

# B[C@H]1N[C@]12OC2=O

| product | barrier (kJ/mol) | reaction energy (kJ/mol) |
|---|---|---|
| BC1NC1=O.[C-]#[O+] | 72 | -81 |
| BC1NC(=O)C1=O | 73 | -170 |

# C[C@H](N=O)[C@@]1(C)CN1

| product | barrier (kJ/mol) | reaction energy (kJ/mol) |
|---|---|---|
| C/C=N/O.CC1=NC1 | 162 | 54 |
| C/C=N/O.C=C1CN1 | 244 | 88 |
| C/C(=N\O)C1(C)CN1 | 278 | -79 |
| C=C(CN)C(C)N=O | 285 | -31 |
| C/C(CN)=C(\C)N=O | 306 | -60 |

# C/N=C\CC(C)=O

| product | barrier (kJ/mol) | reaction energy (kJ/mol) |
|---|---|---|
| C=N[C@H]1C[C@@]1(C)O | 193 | 74 |
| C=CN=C.CC=O | 258 | 110 |
| C=C=O.C=CNC | 291 | 114 |
| C=N[C@H]1C[C@H](C)O1 | 306 | 67 |
| CC1(O)CC=NC1 | 311 | -42 |
| C=C=NC.CC=O | 349 | 131 |